Loss of carbon monoxide, calculated reaction energy and barrier (gas phase, electronic energies; products apart; closed-shell steps only; from a machine-learned potential, ±0.6 kcal/mol)

(reaction energy, barrier; kcal/mol)
CC(C)C(N)C(O)=C=O>>CC(C)C(N)C=O.[C-]#[O+]  -17.8  59.4
N#C/C(=C/Br)C(=O)F>>N#C/C(F)=C/Br.[C-]#[O+]  18.7  77.9
O=C1OC(Cl)=CC(O)C1=O>>O=C/C=C(/Cl)OC=O.[C-]#[O+]  6.0  64.2
CN1O[SiH2]C1=O>>CN1O[SiH2]1.[C-]#[O+]  11.8  31.4
O=NCC1CC(=O)O1>>CC(=O)CN=O.[C-]#[O+]  3.3  82.7
O=C1OC(Cl)=CC(O)C1=O>>O=C(O)/C=C\C(=O)Cl.[C-]#[O+]  -17.3  47.4
O=C1[SiH2]CCC1(F)S>>FC1(S)CC[SiH2]1.[C-]#[O+]  15.3  46.5